Easiest reactions found, calculated (gas phase, electronic energies; reactants and products apart; machine-learned potential, ±0.6 kcal/mol)

{
 "reactant": "C=C(C)C1=NC1OC",
 "reactions_kcal_mol": [
  {
   "product": "C=C(C)C(=N)[C]OC",
   "reaction_energy": 24.7,
   "barrier": 47.5
  },
  {
   "product": "C=C(C)C1C=N1.C=O",
   "reaction_energy": 20.4,
   "barrier": 56.0,
   "type": "loss of formaldehyde"
  },
  {
   "product": "C=C(C)C1=CN1.C=O",
   "reaction_energy": 47.9,
   "barrier": 64.1,
   "type": "loss of formaldehyde"
  },
  {
   "product": "COC1=NC1=C(C)C",
   "reaction_energy": 7.0,
   "barrier": 86.6,
   "type": "[1,5] hydrogen shift"
  }
 ]
}

* * *

{
 "reactant": "C=C=C/C=C/C.NC1([SiH3])C=N1",
 "reactions_kcal_mol": [
  {
   "product": "C/C=C/C#CC[C@@H]1N[C@@]1(N)[SiH3]",
   "reaction_energy": -31.8,
   "barrier": 26.6,
   "type": "addition"
  },
  {
   "product": "C=C(N)[C@@H](/C=C/C)[C@H]1N=C1[SiH3]",
   "reaction_energy": -42.0,
   "barrier": 28.9
  }
 ]
}